Lowest calculated barriers found (gas phase, electronic energies; relative to separate molecules; ±1.1 kcal/mol)

Clc1ccc(C2CS2)cc1.c1cc[nH]c1
  ClC1=C[C@H]2C([C@H]3CS3)=C[C@@H]1[C@@H]1NC=C[C@@H]12   barrier 44.1 kcal/mol, reaction energy +20.3 kcal/mol
  Clc1ccc([C@]2([C@@H]3C=CCN3)CS2)cc1   barrier 59.8 kcal/mol, reaction energy +1.5 kcal/mol